Loss of acetaldehyde, calculated barrier and reaction energy (electronic energies, gas phase; products apart; closed-shell steps only; ±0.6 kcal/mol)

barrier, reaction energy in kcal/mol
C/C=N/SC(C)O → C/C=[NH+]/[S-].CC=O: 19.6, 23.9
CC(O)N1NC=C(O)OC1=N → CC=O.NC1=NNC=C(O)O1: 22.0, 13.1
C=COC(C)(NN)C(=C)C → C=C(C)/C(C)=N\N.CC=O: 31.0, -2.3
C=CC(=C)SC(C)O → C=CC(C)=S.CC=O: 32.5, 8.5
CC(O)C(C)(C)C#CF → CC(C)=C=CF.CC=O: 42.5, -0.4
C=C=CC(NC)OC=C → C=C=C=CNC.CC=O: 43.6, 11.9
C[C@@H](O)[C@H](C#CN)CN → CC=O.NC=C=CCN: 47.6, 15.4
C=COCCP → C=CP.CC=O: 48.8, 7.4
C#C/C(=C\CC)COCC → C#CC(=C)CCC.CC=O: 50.3, 4.8
C=C(C)C1=C(C(C)O)CN1 → C=C(C)C1=CCN1.CC=O: 61.0, 16.2
CC(=O)OC=C(C1CC1)C1CC1 → CC=O.O=CC(=C1CC1)C1CC1: 70.0, 35.8
C=NC(=O)[C@@](C)(OC)[C@@H](C)O → C=NC(=O)C(C)OC.CC=O: 90.8, 16.4